Calculated relative energies of isomers, eV (gas phase, no zero-point energy; best shapes found; ±0.03 eV)

C[C@@H](C#N)[C@@H](C)CC=N < CC(C)C(C)(C#N)C=N < C[C@H]1C[C@H](N)[C@]1(C)C#N < CC(=C=N)C(C)CC=N
0.00, 0.05, 0.18, 1.14

C/C(C=S)=C(\C)C(C)C < CC(C)=C(C)C1(C)CS1 < C=C(C)/C(C)=C(/C)CS < C=C(CS)C(C)=C(C)C
0.00, 0.01, 0.21, 0.22

CC1=NCC(=O)OC1=O < C=C1NCC(=O)OC1=O < Cc1ncc(O)oc1=O < C/C(=N/C=C=O)C(=O)O
0.00, 0.30, 0.39, 0.98

CC[C@H]1OC[Si@@H](S)[C@@]1(F)S < C/C=C/[C@](F)(S)[Si@H](S)CO < CCC(OC[SiH2]S)C(F)=S < CC[C@@H](OC[SiH]=S)[C@H](F)S < CC[C@@H](OC)[C@](F)(S)[SiH]=S
0.00, 0.35, 0.62, 0.71, 0.76

C=C1CCC(=N)SCO1 < C=C1CC=C(N)SCO1 < C[C@]12C[C@H]1C(=N)SCO2 < C=C=C/C=C(/N)SCO < C=C(CC=C=N)OCS < N[C@]12C[C@@]3(C[C@@H]31)OCS2 < C=C1C[C-]=C([NH3+])SCO1
0.00, 0.14, 0.15, 1.00, 1.14, 1.93, 2.90

C[C@H]1CC=N[C@@H](O)C1 < CC(C)C/C=N\C=O < CC(CC=N)CC=O < [C-]#[N+]C(O)CC(C)C
0.00, 0.35, 0.47, 0.91